Computed reactions, easiest found (gas phase, electronic energies; products apart; from a machine-learned potential)

C=C(C)C(S)C1SS1

| product | barrier (kJ/mol) | reaction energy (kJ/mol) |
|---|---|---|
| CC1(C)SC1C1SS1 | 210 ± 2 | -25 ± 2 |
| C=C(C)C(S)C(=S)S | 225 ± 9 | 8 ± 2 |
| C1SS1.C=C(C)C=S | 384 ± 2 | 87 ± 2 |

CC1=C[C@H]2CO[C@@H]1O2

| product | barrier (kJ/mol) | reaction energy (kJ/mol) |
|---|---|---|
| C=O.Cc1ccoc1 | 101 ± 1 | 13 ± 1 |
| C[C@@]12C=CCO[C@@H]1O2 | 197 ± 1 | 18 ± 1 |
| CC1(C=O)C=CCO1 | 209 ± 1 | -34 ± 1 |

C=C=C(/C(=C\C)CO)C(S)Cl

| product | barrier (kJ/mol) | reaction energy (kJ/mol) |
|---|---|---|
| C=C=C(C=S)/C(=C\C)CO.Cl | 154 ± 3 | 41 ± 3 |
| CC#C/C(=C\C)CO.S=CCl | 162 ± 3 | 66 ± 3 |
| C=C=C=C(CC)CO.S=CCl | 191 ± 3 | 120 ± 3 |
| C=CC(=C=CC)C(S)Cl.C=O | 203 ± 3 | 76 ± 3 |